Calculated relative energies of isomers, kcal/mol (gas phase, no zero-point energy; best shapes found; from a machine-learned potential)

CC#C[C@@]1(C)C(=O)CS[C@H]1C < CC1=C=C(C)C(C)SCC1=O < C=CC(C)(C#CC)C(=O)CS < C=C(C#CC)C(C)SCC=O
0.0, 5.4 ± 0.8, 21.1 ± 0.8, 23.3 ± 0.8

CC1=C2C[C@@]3(C)S[C@@]23OCS1 < C=C1CC2=C(C)SCOC12S < C=C1C/C(=C(\C)SCO)C1=S < C=C1C[C@@H]2C(C)=[S+]CO[C@]12[S-]
0.0, 3.9 ± 0.8, 4.5 ± 0.8, 39.1 ± 2.2